Lowest calculated barriers found (electronic energies, gas phase)

reaction, reaction energy, barrier (kcal/mol)
C/C=C(\C(C)=C\Cl)C(C)C -> C=C/C(=C(/C)CCl)C(C)C | 3.5 ± 0.7 | 39.4 ± 0.7
C/C=C(\C(C)=C\Cl)C(C)C -> CC[C@]1(/C(C)=C/Cl)C[C@@H]1C | 6.9 ± 0.7 | 84.2 ± 2.1